[1,3] shift of a group, calculated barrier and reaction energy (gas phase, electronic energies; closed-shell steps only; from a machine-learned potential)

(barrier, reaction energy; kcal/mol)
- NCC1=C(N)C(Cl)(CN)CN1 → NCC1=C(N)C(Cl)(CN)NC1: 8.1 ± 0.8, -4.8 ± 0.8
- F[C@]12C[C@H]1C=N2 → FC1=N[C@@H]2C[C@H]12: 31.3 ± 0.4, -10.9 ± 0.4
- CCC1=NC(=O)CB1 → C=C1N=C(CC)BO1: 37.1 ± 0.6, -25.4 ± 0.6
- N/C=C1\C=NBSN1 → N=C1C=NBSC1N: 38.3 ± 2.1, -11.5 ± 0.6
- C/C(O)=C(\NO)C(=O)C#N → CC(O)(O)C(=N)C(=O)C#N: 39.6 ± 0.7, -28.7 ± 0.7
- CO/C(N)=C(/C)N(C)[SiH3] → CN([SiH3])C(C)(C)C(N)=O: 40.1 ± 2.1, -36.4 ± 0.6
- C=C(N)OS → NC(=O)CS: 41.1 ± 0.3, -44.8 ± 0.4
- C=C(NF)/C(C)=N/CN → C/C(=N\CN)C(=N)CF: 42.5 ± 0.6, -51.5 ± 0.6
- O=C1C=C=CCC1=O → C#CC1CC(=O)C1=O: 51.5 ± 2.0, -2.3 ± 0.3
- OCC#COCF → O=C=C(CO)CF: 54.8 ± 0.5, -37.8 ± 0.5
- CC#CC(C)(S)CS → CC(S)=C=C(C)CS: 59.0 ± 2.1, -0.9 ± 0.6
- SC(SCl)C1=CNC1 → [S-]C([SH+]Cl)C1=CNC1: 68.2 ± 2.1, 54.7 ± 2.1
- N#COC1(C#N)C=CC1=C=O → N#COC1=C(C(=O)C#N)C=C1: 68.9 ± 0.8, 25.2 ± 0.8
- C/C=C(/CNN)OC → CC(C)C(=O)CNN: 74.5 ± 0.6, -25.6 ± 0.6